Lowest calculated barriers found (gas phase, electronic energies; products apart; closed-shell steps only)

**CC(C)CC(C)(N)Cl**

| product | barrier (kcal/mol) | reaction energy (kcal/mol) |
|---|---|---|
| CC(=N)CC(C)C.Cl | 19.2 ± 0.6 | 15.4 ± 0.6 |
| C/C(N)=C/C(C)C.Cl | 23.8 ± 0.6 | 18.5 ± 0.6 |
| C/C(N)=C\C(C)C.Cl | 25.4 ± 0.6 | 19.7 ± 0.6 |
| C=C(N)CC(C)C.Cl | 75.6 ± 0.6 | 18.9 ± 0.6 |
| CC(=N)Cl.CC(C)C | 89.6 ± 2.1 | 16.8 ± 0.6 |

**CCOC(=O)C(S)(CC)CN**

| product | barrier (kcal/mol) | reaction energy (kcal/mol) |
|---|---|---|
| C=C.CCC(S)(CN)C(=O)O | 52.2 ± 0.8 | 19.9 ± 0.8 |
| CCC1(S)CNC1=O.CCO | 62.0 ± 0.8 | 24.4 ± 0.8 |
| C/C=C(\CN)C(=O)OCC.S | 68.3 ± 2.2 | 18.9 ± 0.8 |
| CCOC(=O)C(S)(C=N)CC.[H][H] | 69.2 ± 0.8 | 33.5 ± 0.8 |
| CC.CCOC(=O)C(=S)CN | 79.9 ± 0.8 | 23.7 ± 0.8 |
| CCC(=S)CN.CCOC=O | 95.2 ± 2.1 | 23.1 ± 0.8 |

**FCC#CCl**

| product | barrier (kcal/mol) | reaction energy (kcal/mol) |
|---|---|---|
| C=C=C(F)Cl | 67.2 ± 0.4 | -3.5 ± 0.3 |
| FC1=C(Cl)C1 | 80.8 ± 2.0 | 18.6 ± 0.3 |